Easiest reactions found, calculated (gas phase, electronic energies; reactants and products apart; closed-shell steps only)

From CCC(C)C/C(C)=N\C=N
1. CC[C@@]1(C)C[C@]1(C)/N=C\N; activation energy 236 ± 3 kJ/mol   energy change 30 ± 3 kJ/mol
2. C=C(CC(C)CC)NC=N; activation energy 278 ± 3 kJ/mol   energy change 0 ± 3 kJ/mol  ([1,3] hydrogen shift)
3. C=C(C)/N=C\NC(C)CC; activation energy 306 ± 3 kJ/mol   energy change 23 ± 3 kJ/mol  ([1,5] shift of a group)

* * *

From C[C@@H]1NCO[C@@H](C)C1=O
1. C[C@@H]1OCN2[C@@H](C)[C@]12O; activation energy 257 ± 3 kJ/mol   energy change 67 ± 3 kJ/mol
2. C=N[C@@H](C)C(=O)[C@H](C)O; activation energy 265 ± 3 kJ/mol   energy change 33 ± 3 kJ/mol
3. CC1=C(O)C(C)OCN1; activation energy 303 ± 3 kJ/mol   energy change 21 ± 3 kJ/mol  ([1,3] hydrogen shift)
4. C/C=C(/O)C(C)OC=N; activation energy 305 ± 3 kJ/mol   energy change 37 ± 3 kJ/mol
5. CC1=C(O)C(C)NCO1; activation energy 320 ± 3 kJ/mol   energy change 24 ± 3 kJ/mol  ([1,3] hydrogen shift)
6. C=CC(=O)C(C)OCN; activation energy 344 ± 3 kJ/mol   energy change 58 ± 3 kJ/mol

* * *

From C=CC(C(C)=O)N(C)O
1. C/C=C/C(C)=O.C=NO; activation energy 201 ± 3 kJ/mol   energy change 20 ± 3 kJ/mol
2. C=C/C=N/C.CC(=O)O; activation energy 212 ± 3 kJ/mol   energy change -155 ± 3 kJ/mol  (loss of acetic acid)
3. C=C/C(=C(\C)O)N(C)O; activation energy 236 ± 3 kJ/mol   energy change 20 ± 3 kJ/mol
4. C=CC(N=C)C(C)=O.O; activation energy 264 ± 3 kJ/mol   energy change -87 ± 3 kJ/mol  (loss of water)
5. C=C/C(=C(/C)O)N(C)O; activation energy 288 ± 3 kJ/mol   energy change 35 ± 3 kJ/mol  ([1,3] hydrogen shift)
6. CC(=O)[C@@H]1[C@H](C)ON1C; activation energy 293 ± 3 kJ/mol   energy change 19 ± 3 kJ/mol

* * *

From COC(S)N(C)O
1. COC([S-])[NH+](C)O; activation energy 128 ± 2 kJ/mol   energy change 38 ± 2 kJ/mol  ([1,3] hydrogen shift)
2. CN(O)C=S.CO; activation energy 148 ± 2 kJ/mol   energy change -3 ± 2 kJ/mol  (loss of methanol)
3. C=NC(S)OC.O; activation energy 256 ± 2 kJ/mol   energy change -85 ± 2 kJ/mol  (loss of water)
4. C/N=C(\S)OC.O; activation energy 268 ± 2 kJ/mol   energy change -150 ± 2 kJ/mol  (loss of water)
5. CN(C)O.O=CS; activation energy 278 ± 2 kJ/mol   energy change 4 ± 2 kJ/mol

* * *

From CC(=O)[C@@H](C)[C@@H](C)Cl
1. C/C=C(/C)C(C)=O.Cl; activation energy 237 ± 2 kJ/mol   energy change 80 ± 2 kJ/mol  (loss of hydrogen chloride)
2. C=CC(C)C(C)=O.Cl; activation energy 239 ± 2 kJ/mol   energy change 88 ± 2 kJ/mol  (loss of hydrogen chloride)
3. C/C=C(/C)O.C=CCl; activation energy 270 ± 2 kJ/mol   energy change 160 ± 2 kJ/mol
4. C/C(O)=C(\C)C(C)Cl; activation energy 282 ± 2 kJ/mol   energy change 44 ± 2 kJ/mol  ([1,3] hydrogen shift)
5. C=C(O)[C@@H](C)[C@@H](C)Cl; activation energy 289 ± 2 kJ/mol   energy change 46 ± 2 kJ/mol  ([1,3] hydrogen shift)
6. C.CC(=C=O)C(C)Cl; activation energy 378 ± 2 kJ/mol   energy change 110 ± 2 kJ/mol  (loss of methane)

* * *

From C[C@@H]1CC(=O)[C@H]1N=C=CN
1. C/C=C/N=C=CN.C=C=O; activation energy 200 ± 3 kJ/mol   energy change 96 ± 3 kJ/mol  (retro-[2+2] cycloaddition)
2. C[C@@H]1C=C([O-])[C@H]1/N=C/C=[NH2+]; activation energy 205 ± 9 kJ/mol   energy change 135 ± 9 kJ/mol  ([1,5] hydrogen shift)
3. C=CCC(=O)/C=N/C=C/N; activation energy 220 ± 3 kJ/mol   energy change -79 ± 3 kJ/mol
4. C[C@@H]1C[C@H]2O/C(=C\N)N=C12; activation energy 245 ± 3 kJ/mol   energy change -22 ± 3 kJ/mol
5. C=N.[C-]#[N+][C@@H]1C(=O)C[C@H]1C; activation energy 304 ± 3 kJ/mol   energy change 58 ± 3 kJ/mol

* * *

From CN1CO/C1=C(\F)Br
1. C=[N+](C)/C([O-])=C(/F)Br; activation energy 127 ± 2 kJ/mol   energy change 16 ± 3 kJ/mol  (ring opening)
2. C=O.CN=C=C(F)Br; activation energy 206 ± 2 kJ/mol   energy change 76 ± 2 kJ/mol  (retro-[2+2] cycloaddition)
3. CN1COC(F)=C1Br; activation energy 269 ± 2 kJ/mol   energy change -72 ± 2 kJ/mol
4. CN1CC(F)(Br)C1=O; activation energy 282 ± 9 kJ/mol   energy change -179 ± 2 kJ/mol  ([1,3] shift of a group)
5. C[N+]1=CO[C-]1C(F)Br; activation energy 286 ± 2 kJ/mol   energy change 71 ± 2 kJ/mol  ([1,4] hydrogen shift)

* * *

From CC1=NNC(C)(S)C1(C)C
1. CC1=N[NH2+]C(C)([S-])C1(C)C; activation energy 126 ± 3 kJ/mol   energy change 81 ± 3 kJ/mol  ([1,3] hydrogen shift)
2. C[C@@H]1N=[NH+][C@@](C)([S-])C1(C)C; activation energy 148 ± 3 kJ/mol   energy change 107 ± 3 kJ/mol  ([1,4] hydrogen shift)
3. CC1=[NH+][N-]C(C)(S)C1(C)C; activation energy 277 ± 3 kJ/mol   energy change 104 ± 3 kJ/mol  ([1,2] hydrogen shift)
4. CC(=S)N/N=C(/C)C(C)C; activation energy 307 ± 3 kJ/mol   energy change 25 ± 3 kJ/mol
5. C.CC1=NNC(=S)C1(C)C; activation energy 308 ± 3 kJ/mol   energy change -7 ± 3 kJ/mol  (loss of methane)
6. C=C1NNC(C)(S)C1(C)C; activation energy 325 ± 3 kJ/mol   energy change 57 ± 3 kJ/mol  ([1,3] hydrogen shift)
7. C.CC1=C(C)C(C)(S)N=N1; activation energy 342 ± 3 kJ/mol   energy change 78 ± 3 kJ/mol  (loss of methane)

* * *

From C[C@@H]1ONS[C@@H]1N
1. CC(O)C=N.N=S; activation energy 145 ± 2 kJ/mol   energy change 42 ± 9 kJ/mol
2. C/C=C\N.O=[NH+][S-]; activation energy 153 ± 2 kJ/mol   energy change 110 ± 2 kJ/mol  (retro-[3+2] cycloaddition)
3. CC1OS(=N)C1N; activation energy 174 ± 9 kJ/mol   energy change -37 ± 2 kJ/mol  ([1,2] shift of a group)
4. CC(C=N)ONS; activation energy 196 ± 2 kJ/mol   energy change 66 ± 2 kJ/mol
5. C=CC(N)SNO; activation energy 314 ± 2 kJ/mol   energy change 52 ± 2 kJ/mol

* * *

From C1=NCNNC1.C=NC1OCP1
1. C1NNCC(C/N=C2\OCP2)N1; activation energy 128 ± 4 kJ/mol   energy change -134 ± 4 kJ/mol  (addition)
2. C1=N[C@@H](CN[C@H]2OCP2)CNN1; activation energy 158 ± 4 kJ/mol   energy change -129 ± 4 kJ/mol  (addition)

* * *

From C=C=C1CC1F.ClCSC1=CNO1
1. C=C([C@@H]1C[C@@H]1F)[C@@]1(SCCl)C=NO1; activation energy 91 ± 4 kJ/mol   energy change -253 ± 4 kJ/mol  (addition)
2. CC(/N=C/C(=O)SCCl)=C1/CC1F; activation energy 205 ± 4 kJ/mol   energy change -436 ± 4 kJ/mol

* * *

From C=C=C/C=C\OC1CC1
1. C=C=CC(C=O)CC=C; activation energy 265 ± 2 kJ/mol   energy change -82 ± 2 kJ/mol
2. C=C=C/C=C\OCC=C; activation energy 307 ± 2 kJ/mol   energy change -22 ± 2 kJ/mol